Computed reactions, easiest found (electronic energies, gas phase; reactants and products apart; closed-shell steps only; machine-learned potential)

reaction, barrier, reaction energy (kcal/mol)
CC1(N)CNCC(=O)[SiH2]1 >> C[C@@]1(N)CN2C[C@]2(O)[SiH2]1  60.3 ± 0.6  21.1 ± 0.6
CC1(N)CNCC(=O)[SiH2]1 >> CC1([NH3+])[CH-]NCC(=O)[SiH2]1  66.1 ± 0.6  61.1 ± 0.7
CC1(N)CNCC(=O)[SiH2]1 >> CNCC(=O)[SiH2]C(C)=N  95.1 ± 0.6  12.1 ± 0.6
COC1=C2CC(=CC2C)O1 >> C#CC/C(=C/C)C(=O)OC  13.0 ± 2.0  -110.8 ± 2.1
C[SiH](F)Br.NOCCCl >> C[Si](F)(Br)NOCCCl.[H][H]  45.6 ± 0.6  -9.5 ± 0.6
C[SiH](F)Br.NOCCCl >> C.F[SiH](Br)NOCCCl  56.2 ± 0.6  -11.5 ± 0.6